Computed activation energies (gas phase, no zero-point energy; from a machine-learned potential, ±0.6 kcal/mol)

From C=NC(SC)N(C)C=O

| product | barrier (kcal/mol) | kind |
|---|---|---|
| C/N=C/N(C)C=O.C=S | 35.6 |  |
| C/N=C\SC.C=NC=O | 50.7 |  |
| C/N=C\OC/N=C/SC | 54.6 | [3,3] sigmatropic shift |
| C/N=C\SC.CN=C=O | 60.2 |  |
| C/N=C/SC.CN=C=O | 60.6 |  |
| C/N=C/N(CC=O)SC | 70.3 |  |
| C=NC(/N=C/OC)SC | 74.0 | [1,3] shift of a group |
| CSC1=NCOCN1C | 76.8 |  |


From CC1OCCN1C

| product | barrier (kcal/mol) | kind |
|---|---|---|
| C=CN(C)CCO | 52.0 |  |
| C=COCCNC | 69.9 |  |
| C=CN(C)C(C)O | 84.3 |  |